Calculated reaction energies (gas phase, electronic energies; products apart; closed-shell steps only)

reaction, reaction energy (kJ/mol)
C=CC(F)CCC(C)=O>>CC1=CC[C@H](F)[C@H](C)O1  -23 ± 3
C=CC(F)CCC(C)=O>>CC1=CCC(F)CCO1  5 ± 3
C=CC(F)CCC(C)=O>>C/C=C\F.C=CC(C)=O  104 ± 3
C=CC(F)CCC(C)=O>>C=C/C=C\CC(C)=O.F  51 ± 3
C=CC(F)CCC(C)=O>>C=CC(F)C/C=C(/C)O  40 ± 3
C=CC(F)CCC(C)=O>>CC(=O)[C@H]1CC[C@H](F)C1  -73 ± 3
C=CC(F)CCC(C)=O>>C=C=O.C=CC(F)CC  121 ± 3
CC#CC(F)CCC(C)=O>>CC1=C=C(F)CCC(C)O1  53 ± 3
CC#CC(F)CCC(C)=O>>CC1=C=C(F)CCC1(C)O  80 ± 3
CC#CC(F)CCC(C)=O>>C=C(C)O.C=C(F)C#CC  139 ± 3
CC#CC(F)CCC(C)=O>>C=C=C=CCCC(C)=O.F  92 ± 3
CC#CC(F)CCC(C)=O>>CC#CC(F)C/C=C(/C)O  39 ± 3
CC#CCC(F)SC>>CC#C/C=C\SC.F  38 ± 2
CC#CCC(F)SC>>CC#C/C=C/SC.F  43 ± 2
CC#CCC(F)SC>>CC(C)=C1CC(F)S1  -81 ± 2
CC#CCC(F)SC>>CC#CCC=S.CF  109 ± 2
CC#CCCF>>C=CC#CC.F  47 ± 2
CC#CCCF>>C=C=C(C)CF  9 ± 2
CC#CCCF>>FCCC1=CC1  95 ± 2
CC#CCCF>>CC(F)=C1CC1  20 ± 2
CC#CCCF>>C=C=C=CCF.[H][H]  202 ± 2
FCCc1ccc(C(F)(F)F)cc1>>C=Cc1ccc(C(F)(F)F)cc1.F  45 ± 4
FCCc1ccc(C(F)(F)F)cc1>>F[C@H]1C[C@@]12C=C[C@H](C(F)(F)F)C=C2  168 ± 4
FCCc1ccc(C(F)(F)F)cc1>>FCCC1=C=CC(C(F)(F)F)=CC1  312 ± 4
Nc1ccc(C(F)CCF)cc1>>C=CC(F)c1ccc(N)cc1.F  62 ± 4
Nc1ccc(C(F)CCF)cc1>>N=C1C=CC(C(F)CCF)=CC1  114 ± 4
CC(=O)C(F)Cc1ccc(C(F)(F)F)cc1>>C=C1O[C@]2(C=CC(C(F)(F)F)=CC2)C[C@H]1F  147 ± 5
CC(=O)C(F)Cc1ccc(C(F)(F)F)cc1>>C[C@]12O[C@@H]3C=C(C(F)(F)F)[C@H]1C=C3C[C@H]2F  324 ± 5
CC#CCC(F)CCO>>C=CC(F)CC#CC.O  61 ± 3
CC#CCC(F)CCO>>C/C(F)=C1\CC1CCO  27 ± 3
CC#CCC(F)CCO>>CC1=CCC(F)CCO1  -100 ± 3
CC#CCC(F)CCO>>C=O.CC#CCC(C)F  75 ± 3